Computed reactant, transition state and product (gas phase, electronic energies; machine-learned potential, ±0.5 kcal/mol)

C#CCC#N.C[S-] → C#C[CH-]C#N.CS (hydrogen transfer between molecules)

Start (Å)
C -1.088 -1.748 -0.656
N -1.926 -2.067 -1.389
C -0.020 -1.370 0.263
C -0.530 -0.664 1.433
C -0.925 -0.069 2.404
H 0.763 -0.747 -0.272
H 0.500 -2.276 0.573
H -1.259 0.481 3.247
C 0.832 1.721 -1.204
S 2.235 0.556 -1.148
H 0.644 2.069 -2.221
H 1.017 2.597 -0.578
H -0.095 1.258 -0.845

Saddle point (Å), 6 kcal/mol above the start
C -1.015 -1.754 -0.679
N -1.787 -2.004 -1.515
C -0.019 -1.421 0.288
C -0.476 -0.691 1.429
C -0.804 -0.020 2.386
H 1.034 -0.565 -0.387
H 0.609 -2.273 0.535
H -1.090 0.580 3.211
C 0.642 1.674 -1.141
S 1.997 0.467 -1.045
H 0.493 2.009 -2.167
H 0.843 2.539 -0.511
H -0.277 1.201 -0.794

Product (Å), +2 kcal/mol from the start
C -1.218 -1.539 -0.265
N -1.931 -1.628 -1.191
C -0.336 -1.428 0.816
C -0.334 -0.304 1.640
C -0.229 0.735 2.292
H 1.524 -0.647 -0.476
H 0.229 -2.305 1.097
H -0.482 1.407 3.077
C 0.453 1.161 -1.484
S 2.006 0.234 -1.375
H 0.629 2.010 -2.141
H 0.169 1.508 -0.493
H -0.334 0.531 -1.889

Bond lengths, start to saddle to product (Å; atoms in order): C3-H6 1.13, 1.52, 2.39; H6-S10 2.15, 1.56, 1.35